Computed reactions and their energies (gas phase, electronic energies; products apart; closed-shell steps only)

reactant: NC[C:1]1(F)[CH2:2][O:3][CH2:4]1
product: NC[C:1](F)=[CH2:4].[CH2:2]=[O:3]
bonds: broken C1-C2, O3-C4
reaction energy: +10.6 ± 0.5 kcal/mol

reactant: NC[C:1]1([F:2])CO[CH2:3]1
product: NC[C:1]1=[CH:3]OC1.[FH:2]
bonds: broken C1-F2, C3-H4; formed F2-H4
reaction energy: +20.2 ± 0.5 kcal/mol

reactant: NC[C:1]1([F:2])C[O:4][CH2:3]1
product: NC[C:1]1([CH2:3][F:2])C[O:4]1
bonds: broken C1-F2, C3-O4; formed C1-O4, F2-C3
reaction energy: +2.3 ± 0.5 kcal/mol

reactant: F[C:3]1([CH2:2][NH2:1])COC1
product: F[CH:3]1COC1.[NH:1]=[CH2:2]
bonds: broken N1-H4, C2-C3; formed C3-H4
reaction energy: +27.4 ± 0.5 kcal/mol

reactant: C[C@@H](Cl)[C@@H:2](N=[CH2:1])[O:3][NH2:4]
product: CC(Cl)/[CH:2]=N/[CH3:1].[O:3]=[NH:4]
bonds: broken C2-O3, N4-H5; formed C1-H5
reaction energy: +25.8 ± 2.1 kcal/mol

reactant: CCC1=C(C)[S:1][C:2]1(C)O
product: CC/C(C(C)=[S:1])=[C:2](/C)O
bonds: broken S1-C2
reaction energy: -0.2 ± 0.6 kcal/mol

reactant: CCC1=C(C)[S:1][C:2]1(C)O
product: CC/C(C(C)=[S:1])=[C:2](\C)O
bonds: broken S1-C2
reaction energy: -10.6 ± 0.6 kcal/mol

reactant: CC[C:1]1=C(C)[S:2][C:3]1(C)[OH:4]
product: CC[CH:1](C(C)=[S:2])[C:3](C)=[O:4]
bonds: broken S2-C3, O4-H5; formed C1-H5
reaction energy: -9.4 ± 0.6 kcal/mol

reactant: CCC1=C(C)S[C:1]1([CH3:2])[OH:3]
product: CCC1=C(C)S[C:1]1=[CH2:2].[OH2:3]
bonds: broken C1-O3, C2-H4; formed O3-H4
reaction energy: +16.9 ± 0.6 kcal/mol

reactant: CC[C:1]#C[O:2][CH2:3][NH2:4]
product: CC[CH:1]=C=[O:2].[CH2:3]=[NH:4]
bonds: broken O2-C3, N4-H5; formed C1-H5
reaction energy: -8.4 ± 0.5 kcal/mol

reactant: CC[C:1]#C[O:2][CH2:3]N
product: CC[C:1](=C=[O:2])[CH2:3]N
bonds: broken O2-C3; formed C1-C3
reaction energy: -30.7 ± 0.5 kcal/mol

reactant: NCO[C:3]#C[CH2:2][CH3:1]
product: NCO[C:3](=C=[CH2:2])[CH3:1]
bonds: broken C1-C2; formed C1-C3
reaction energy: -8.4 ± 0.5 kcal/mol

reactant: CC[NH:1]/N=C(/C)[S:2][C:3]#N
product: CC/[N:1]=N/C(C)=[S:2].N#[CH:3]
bonds: broken N1-H4, S2-C3; formed C3-H4
reaction energy: +24.3 ± 0.7 kcal/mol

reactant: CC[NH:1]/N=C(/C)S[C:2]#[N:3]
product: CC[n:1]1nc(C)s[c:2]1=[NH:3]
bonds: broken N1-H4; formed N1-C2, N3-H4
reaction energy: -24.6 ± 0.7 kcal/mol

reactant: CC[NH:1]/N=[C:2](/C)S[C:3]#[N:4]
product: CC/[N:1]=N/[C:2]1(C)S[C:3]1=[NH:4]
bonds: broken N1-H5; formed C2-C3, N4-H5
reaction energy: +18.6 ± 0.7 kcal/mol

reactant: C[C@@H]1CC(=[C:1]=O)[C@@H:2]1[F:3]
product: CC1CC([C:1](=O)[F:3])=[CH:2]1
bonds: broken C2-F3; formed C1-F3
reaction energy: -18.0 ± 0.6 kcal/mol

reactant: C[C@@H:1]1CC(=C=O)[C@@H:2]1[F:3]
product: C[C:1]1([F:3])CC(=C=O)[CH2:2]1
bonds: broken C1-H4, C2-F3; formed C1-F3, C2-H4
reaction energy: -3.4 ± 0.6 kcal/mol